Easiest reactions found, calculated (electronic energies, gas phase; relative to separate molecules; products in contact; from a machine-learned potential, ±0.8 kcal/mol)

reactant: CC1=C(N)SC1.O=CC(O)Cl
product: C[C@@]1([C@@H](O)C=O)CSC1=[NH2+].[Cl-]
reaction energy: -26 kcal/mol
barrier: 23 kcal/mol

reactant: CC1=C(N)SC1.O=CC(O)Cl
product: C=C1CS[C@@]1(N)OC[C@H](O)Cl
reaction energy: -11 kcal/mol
barrier: 31 kcal/mol

reactant: CC1=C(N)SC1.O=CC(O)Cl
product: C=C1CS[C@@]1(N)[C@H](O)[C@H](O)Cl
reaction energy: -16 kcal/mol
barrier: 39 kcal/mol

reactant: CC1=C(N)SC1.O=CC(O)Cl
product: C[C@@]1(OC[C@@H](O)Cl)CSC1=N
reaction energy: -16 kcal/mol
barrier: 40 kcal/mol